[1,4] hydrogen shift, calculated barrier and reaction energy (gas phase, electronic energies; closed-shell steps only; machine-learned potential)

barrier, reaction energy in kJ/mol
C=C(C(=S)CN)C(C)Cl | C/C(=C(/[S-])C=[NH2+])C(C)Cl | 192 ± 3 | -2 ± 3
CN1C=C/C1=C\O | C[N+]1=CC/C1=C\[O-] | 191 ± 2 | +24 ± 2
C=C=C1OCCC1Cl | C=C[C-]1[O+]=CCC1Cl | 318 ± 2 | +88 ± 9
F/C=C(/P)C1N=N1 | F/C=C(/[PH-])C1N=[NH+]1 | 183 ± 9 | +177 ± 9
N=C1C(=O)CCC1=S | [NH2+]=C1C(=O)CC=C1[S-] | 361 ± 2 | +11 ± 9
C/C=C(\N=C=C=S)C(C)C | C=C/C(=[NH+]/C#C[S-])C(C)C | 177 ± 9 | +28 ± 9